Easiest reactions found, calculated (electronic energies, gas phase; relative to separate molecules; ±1 kcal/mol)

C=CC(=C)OC.N#C/C=C\c1ccncc1

| product | barrier (kcal/mol) | reaction energy (kcal/mol) |
|---|---|---|
| C=C(OC)[C@H]1C[C@@H]2C=N[C@H]1C=C2/C=C\C#N | 26.6 | -6.9 |


N#C/C=C/C(F)(F)F.O=[O+][O-]

| product | barrier (kcal/mol) | reaction energy (kcal/mol) |
|---|---|---|
| N#C[C@H]1OOO[C@@H]1C(F)(F)F | 8.3 | -46.9 |